Calculated relative energies of isomers, kJ/mol (gas phase, no zero-point energy; best shapes found; ±3 kJ/mol)

| isomer | energy |
|---|---|
| C=C1C#CC(Br)=C1S | 0 |
| SC1=C2CC2=C=C1Br | 117 |
| SC1=C=C(Br)C2=C1C2 | 124 |

| isomer | energy |
|---|---|
| N/C=C1/OCCC(O)(O)C1=O | 0 |
| N=CC1=C(O)C(O)(O)CCO1 | 22 |
| C=CC(O)(O)C(=O)C(=O)CN | 75 |

| isomer | energy |
|---|---|
| CC#CC1(F)COC(=O)C1 | 0 |
| CC1=CC(F)(C=C=O)CO1 | 11 |
| CC#CC(F)(C=C=O)CO | 127 |
| C[C@@H]1OC[C@]2(F)[C@H]3C(=O)[C@]132 | 131 |
| C=C=C1[C@@H](C=O)[C@]1(F)CO | 214 |
| C#COC(C)=C=C(F)CO | 313 |

| isomer | energy |
|---|---|
| CCC12CCSN1OC2 | 0 |
| C/C=C1/CCSNOC1 | 13 |
| C=C(CC)CCSN=O | 16 |
| C=C1CCS[NH+]([O-])C1C | 63 |
| C=C/C(=C/C)CONS | 84 |
| C/C=C(\C=[NH+]/O)CC[S-] | 194 |

| isomer | energy |
|---|---|
| O=C(CS)CNO | 0 |
| CC(O)(CS)N=O | 20 |
| ON1CC1(O)CS | 66 |
| [O-][NH+]1CC1(O)CS | 130 |

| isomer | energy |
|---|---|
| CN/C(C)=C(/C)C(=O)C=O | 0 |
| CO/C(C=O)=C(/C)C(C)=N | 79 |
| C=C(C(C)=N)/C(=C\O)OC | 99 |